Lowest calculated barriers found (gas phase, no zero-point energy; relative to the pair in contact; products in contact; closed-shell steps only)

Start: O=C(O)Cc1ccc([N+](=O)[O-])cc1.[Br-]

| product | barrier (kJ/mol) | reaction energy (kJ/mol) | kind |
|---|---|---|---|
| Cc1ccc([N+](=O)[O-])cc1.O=C=O.[Br-] | 219 ± 4 | 26 ± 4 | loss of carbon dioxide |
| O=C(O)Cc1ccc(Br)cc1.O=N[O-] | 264 ± 5 | 139 ± 5 | substitution at carbon |

Start: COCCC(=O)O.[Br-]

| product | barrier (kJ/mol) | reaction energy (kJ/mol) | kind |
|---|---|---|---|
| COCC=C(O)O.[Br-] | 172 ± 2 | 54 ± 2 | hydrogen shift, carried by another molecule |
| CBr.O=C(O)CC[O-] | 191 ± 3 | 180 ± 2 | substitution at carbon |
| COC([O-])(O)CCBr | 207 ± 2 | 137 ± 2 |  |
| COCCBr.O=[C-]O | 311 ± 2 | 283 ± 3 | substitution at carbon |
| C=C([O-])O.COCBr | 321 ± 2 | 203 ± 3 | substitution at carbon |

Start: CN(C)CC(=O)O.[Br-]

| product | barrier (kJ/mol) | reaction energy (kJ/mol) | kind |
|---|---|---|---|
| CN(C)C([O-])(O)CBr | 231 ± 2 | 162 ± 3 |  |